Loss of methanethiol, calculated barrier and reaction energy (electronic energies, gas phase; products apart; closed-shell steps only)

(barrier, reaction energy; kcal/mol)
CSC(C)(S)CCl | CC(=S)CCl.CS | 40.7 ± 0.5 | 19.8 ± 0.5
CCCNCSC | C=NCCC.CS | 49.3 ± 0.5 | 19.4 ± 0.5
CSC1CCC=C1Br | BrC1=CCC=C1.CS | 50.4 ± 0.6 | 20.4 ± 0.6
CSC1CCC=C1C(C)C | CC(C)C1=CCC=C1.CS | 51.6 ± 0.7 | 20.6 ± 0.7
CSC(C)(S)CCl | C=C(S)CCl.CS | 64.8 ± 2.1 | 22.9 ± 0.5
CCC(C[SiH3])SC | CC/C=C/[SiH3].CS | 64.9 ± 0.6 | 22.2 ± 0.5